Computed reactions and their energies (gas phase, no zero-point energy; products apart; closed-shell steps only; machine-learned potential, ±3 kJ/mol)

**COS(=O)(=O)OCCC(C)=O**

| product | reaction energy (kJ/mol) | kind |
|---|---|---|
| C=CC(C)=O.COS(=O)(=O)O | 64 |  |
| COS(=O)(=O)OC/C=C(/C)O | 40 | [1,3] hydrogen shift |
| COS1(=O)(O)OC1CC(C)=O | 257 |  |

**COS(=O)(=O)OCF**

| product | reaction energy (kJ/mol) | kind |
|---|---|---|
| COCF.O=S(=O)=O | 98 |  |
| C=O.COS(=O)(=O)F | 60 | loss of formaldehyde |
| C.O=CF.O=S(=O)=O | 60 |  |
| COS(=O)O.O=CF | 24 |  |
| O=S1(O)(OCF)CO1 | 247 |  |